[3,3] sigmatropic shift: 6 computed examples (gas phase, no zero-point energy; closed-shell steps only; from a machine-learned potential)

barrier, reaction energy in kcal/mol
- C=CSC(C)(OC)C(=C)[SiH3] → CO/C(C)=C(/[SiH3])CCC=S: 21 ± 1, -5 ± 1
- C=CSC(C)(OC)C(=C)[SiH3] → CO/C(C)=C(\[SiH3])CCC=S: 26 ± 1, -3 ± 1
- C/C(F)=C(/N)N1NCC1=C=O → CC1(F)OC#CCN/N=C/1N: 29 ± 1, 8 ± 1
- C/C=C1\CCC1(C)OC=O → CC1=C(C(C)OC=O)CC1: 40 ± 1, 1 ± 1
- C=C(C)CC(=O)/C=C/C → C=C(C)CC(C)C=C=O: 49 ± 2, 7 ± 1
- C#CC/C=[N+](/C)[O-] → [CH]N(C)OC=C=C: 64 ± 1, 48 ± 1